[1,3] shift of a group, calculated barrier and reaction energy (electronic energies, gas phase; closed-shell steps only)

(barrier, reaction energy; kJ/mol)
O=CC(=C=S)C1CS1>>O=CC1=CCSC1=S  90 ± 2  -120 ± 2
CC(=C=O)C(F)=S>>CC(=C=S)C(=O)F  96 ± 2  -29 ± 2
CC1=C(N)[C@@]2(F)C[C@@H]12>>C[C@@]12C[C@@H]1C(F)=C2N  143 ± 2  -10 ± 2
C[C@@H]1CO[C@@H](O)C1=C=O>>CC1COC=C1C(=O)O  155 ± 2  -110 ± 2
CC1SC/C1=C/N>>C/C=C1\CSC1N  161 ± 9  -5 ± 2
C1CC2=C(OC2)S1>>S=C1OCC12CC2  181 ± 9  -58 ± 2
O=C1CN1CCl>>ClC/N=C1\CO1  182 ± 9  +27 ± 2
C=C(C)[C@@]1(C)N=C[C@H]1C>>CC1=C(C)C(C)C=NC1  190 ± 9  -102 ± 3
CC1(C#CO)CO1>>CC1=C=C(O)OC1  212 ± 1  -75 ± 1
C=C(O)/C=C(/C)OC>>C=C(O)C(C)C(C)=O  218 ± 8  -88 ± 1
O=C=C1C(S)C1(F)F>>O=C(S)C1=CC1(F)F  230 ± 2  -10 ± 2
C=CN(C=S)C(=O)Br>>O=C(Br)C/C=N/C=S  233 ± 2  +11 ± 2
CCCN[N+](=O)[O-]>>CCCO[N+](=N)[O-]  296 ± 2  +56 ± 2
O=[N+]([O-])NCCC(F)(F)F>>N=[N+]([O-])OCCC(F)(F)F  307 ± 3  +63 ± 3
COC(=O)CCN[N+](=O)[O-]>>COC(=O)CCO[N+](=N)[O-]  312 ± 3  +70 ± 3
N=CC(F)=C=O>>N=COC#CF  403 ± 2  +177 ± 2
FC1(Cl)CBNC1>>C=[NH+][BH-]1CC1(F)Cl  411 ± 9  +229 ± 2
COP(=O)(CCCN)OC>>C=P(OC)(OC)OCCN  421 ± 3  +213 ± 3
COP(=O)(CCC(F)(F)F)OC>>C=P(OC)(OC)OCC(F)(F)F  459 ± 4  +234 ± 4